Loss of acetylene, calculated reaction energy and barrier (gas phase, no zero-point energy; products apart; closed-shell steps only; machine-learned potential)

(reaction energy, barrier; kcal/mol)
C#CC(C)(O)/C(C)=C\O>>C#C.C/C(O)=C(\C)C=O  +2.9 ± 0.4  51.7 ± 0.4
C#CN(O)C=C>>C#C.C=C=NO  +18.5 ± 0.4  59.8 ± 0.5
C=CC(C)C(=S)CN>>C#C.C/C=C(\S)CN  +38.3 ± 0.6  63.7 ± 0.6
C=CC1C(=C)CC=C1F>>C#C.CC1=CC(F)=CC1  +33.0 ± 0.6  67.5 ± 0.6
C=CC(C)(Cl)C#CCCN>>C#C.CC(Cl)=C=CCCN  +40.2 ± 0.7  72.5 ± 0.7
C=CC/C(CC)=C(/C)CO>>C#C.C=C(CC)C(C)CO  +37.7 ± 0.4  72.6 ± 0.4
C=C[C@H]1C=C(C)[C@H](F)C1>>C#C.C[C@H]1C=CC[C@H]1F  +41.8 ± 0.6  75.5 ± 0.7
C=CC=C=CCN(C)C>>C#C.C#CCCN(C)C  +44.9 ± 0.6  76.3 ± 0.6
C#CSCC(C)(C)C>>C#C.CC(C)(C)C=S  +23.1 ± 0.6  77.7 ± 2.1
C=CC(C)/C=C(\N)Br>>C#C.C/C=C\C(N)Br  +40.6 ± 0.6  80.5 ± 0.6